Calculated relative energies of isomers, kJ/mol (electronic energies, gas phase; best shapes found; machine-learned potential, ±2 kJ/mol)

CCC[C@]1(F)OC[C@@H](C)O1  0
CCCC(F)OCC(C)=O  48
C=CCOC(O)(F)CCC  69
CC/C=C(\F)OCC(C)O  106

CC(C)=NC(=O)NCO  0
CC(C)/N=C(O)\N=C/O  42
CC(C)=N/C(O)=N\CO  72

CC1(N)CC(=O)CO1  0
CC(=N)CC(=O)CO  31
C=C(N)CC(=O)CO  42
NC1=CC(CO)OC1  76
C=C(N)/C=C(/O)CO  94
C=C(N)C/C(O)=C\O  99
C=C1CC(O)(CO)N1  107

C[C@H]1CCC[C@@H](C)N1  0
CC1CCCCCN1  40
C/C=N/CCCCC  72
C=NC(C)CCCC  82
C/C=N\CCCCC  86
C/C=C/CCCCN  86
C=CCCCCCN  98
CC1[CH-]CCCC[NH2+]1  322

C=C(C)CC(F)(F)CC  0
C=C(C)C(F)(CC)CF  44
CC/C(CF)=C(/C)CF  68

CSC(=S)C1CN1O  0
CS/C(S)=C\CN=O  24
CS[C@]1(S)ON2C[C@H]21  83